Loss of nitrogen: 5 computed examples (electronic energies, gas phase; products apart; ±0.7 kcal/mol)

reaction energy, barrier in kcal/mol
CC(C=O)(N=N)SCC=N | C/C(=C\O)SCC=N.N#N | -47.8 | 10.5
CC(C=O)(N=N)SCC=N | C/C(=C\[O-])[SH+]CC=N.N#N | -14.9 | 17.4
CC(C=O)(N=N)SCC=N | C/C(=C/O)SCC=N.N#N | -51.4 | 13.4
CSC(N)(Cl)N=N | CS[C-]([NH3+])Cl.N#N | -2.1 | 19.2
N=NC1C/C1=C(/[SiH3])P | N#N.[SiH3]C(P)C1=CC1 | -36.6 | 23.1